Loss of formaldehyde, calculated reaction energy (gas phase, no zero-point energy; products apart; closed-shell steps only)

reaction energy in kJ/mol
- COC(F)OCNCO → C=O.COC(F)OCN: +69 ± 3
- C=C(OC)C(C)(C)OC → C=O.COC(C)=C(C)C: +58 ± 2
- C#C/C(C)=N\OCO → C#CC(C)N=O.C=O: +157 ± 2
- COCN(C=S)[SiH2]C → C=O.C[SiH2]/N=C/SC: +75 ± 2
- OCC([SiH3])(C#CCl)CF → C=O.FCC([SiH3])C#CCl: +84 ± 3
- C[BH2-][NH2+]CCCO → C=O.C[BH2-][NH2+]CC: +73 ± 2
- CO/C(C)=C(\CO)C(Cl)C#N → C=O.CO/C(C)=C/C(Cl)C#N: +67 ± 3